Loss of hydrogen fluoride, calculated reaction energy and barrier (electronic energies, gas phase; products apart; closed-shell steps only; ±0.6 kcal/mol)

reaction energy, barrier in kcal/mol
CC[C@]1(CF)N[C@H]1N | CCC1(C=N)CN1.F | 7.2 | 51.9
N/N=C1\CNC(F)C1 | F.N/N=C1/CC=NC1 | 12.5 | 41.3
F[B-](F)(F)[NH2+]Cc1ccccc1 | F.FB(F)NCc1ccccc1 | 32.0 | 43.1
C=CC(F)CC(=C)S | C=C/C=C/C(=C)S.F | 5.5 | 57.9
CC(F)CC(=O)C1CCC1 | C/C=C/C(=O)C1CCC1.F | 13.0 | 56.0